Loss of methane, calculated barrier and reaction energy (gas phase, no zero-point energy; products apart; closed-shell steps only)

barrier, reaction energy in kJ/mol
COC(OC)C(F)[SiH3]>>C.COC(=O)C(F)[SiH3]  371 ± 9  -72 ± 2
C=C[Si](C)(C)C>>C.C=C=[Si](C)C  427 ± 2  243 ± 2
CC(=O)CC(CN)CCC#N>>C.N#CCCC1CNC(=O)C1  300 ± 3  -38 ± 3
CC(=O)CCC(S)CN>>C.NCC1CCC(=O)S1  293 ± 3  -16 ± 3
CO/N=C(\N)CO>>C.N=C(CO)N=O  333 ± 9  134 ± 9
CC(=O)NCC(CN)CCO>>C.NCC(CCO)CN=C=O  399 ± 3  87 ± 3
CP(C)/C=C/CC(=O)O>>C.C/P=C/C=C/C(=O)O  369 ± 3  78 ± 3
C[C@H](F)[C@](C)(N)CN>>C.CC(F)C(=N)CN  372 ± 9  69 ± 2
C=C[Si](C)(C)C>>C.C=C[Si](=C)C  389 ± 2  216 ± 2
C=C(C)C(CN)COC>>C.C=C(C)C(C=O)CN  373 ± 9  -5 ± 3
CP[C@](C)(O)[C@@H](C)N>>C.CPC(C)(O)C=N  381 ± 9  70 ± 2
C/C(O)=C(/C)C(C)(C)C>>C.CC(=C=O)C(C)(C)C  383 ± 2  35 ± 2
C=C(CSN)C(C)O>>C.C=C(C=O)CSN  398 ± 2  46 ± 2
CCC(CC)=C(Cl)CSC>>C.C=C(CC)/C(Cl)=C\SC  338 ± 9  85 ± 3
CC/C(=N\C)C(C)(C)F>>C.C=NC(=C)C(C)(C)F  341 ± 3  86 ± 3
CC(C)(C)/C=C\N[N+](=O)[O-]>>C.CC(C)=C/C=N/[N+](=O)[O-]  278 ± 3  50 ± 3
CP(O)C(C)(Br)Br>>C.CC(Br)(Br)P=O  297 ± 2  83 ± 2
CC1(O)CCOC(O)=N1>>C.O=C1CCOC(O)=N1  376 ± 3  26 ± 3
CC(CN)N(C)C>>C.CN1CC1CN  416 ± 9  99 ± 2
C=C[Si](C)(C)C>>C.C[Si]1(C)C=C1  419 ± 2  179 ± 2
CC(=O)NCC(CN)NC(C)=O>>C.CC(=O)NC(CN)CN=C=O  380 ± 4  78 ± 4
C#CC/C=C/NC(C)=O>>C.C#CC/C=C/N=C=O  364 ± 3  68 ± 3